Computed reactions and their energies (gas phase, no zero-point energy; reactants and products apart; closed-shell steps only; machine-learned potential)

Start: C1=NPCO1.N=NC1CC1=O
- N=N[C@H]1C[C@@H]1O[C@H]1N=PCO1: ΔE -18.0 ± 0.8 kcal/mol
- N=N[C@H]1C[C@H]1OP1COC=N1: ΔE -43.6 ± 0.8 kcal/mol

Start: C=C=C1CC=NOO1
- C=C=C([O-])CC=[N+]=O: ΔE -9.2 ± 2.1 kcal/mol

Start: C=C(CO)C(O)OC
- C=C(C=O)CO.CO: ΔE 9.3 ± 0.3 kcal/mol
- COC(=O)C(C)CO: ΔE -31.9 ± 0.3 kcal/mol
- CO[C@H](O)[C@@H](C)C=O: ΔE -14.6 ± 0.3 kcal/mol
- CO[C@H](O)[C@@]1(C)CO1: ΔE 5.6 ± 0.3 kcal/mol
- C=CC(O)OC.C=O: ΔE 20.3 ± 0.3 kcal/mol

Start: SC1=CON1Cl
- O=C/C(S)=N/Cl: ΔE -66.3 ± 0.4 kcal/mol
- SC1=NOC1Cl: ΔE -33.4 ± 0.4 kcal/mol

Start: C=C(C)C(N)/C(N=S)=C(\C)F
- C/C(F)=C1/[N-][S+]2CC2(C)C1N: ΔE 0.0 ± 2.1 kcal/mol

Start: C=C(CC)OC(C)NC
- C/C=N/C.CCC(C)=O: ΔE 1.5 ± 0.6 kcal/mol
- C.C=C(CC)O/C=N/C: ΔE 14.5 ± 0.6 kcal/mol

Start: C=C(C)SNS.N=C(O)C=O
- CC(C)(NC(=O)C=O)SNS: ΔE -31.1 ± 0.8 kcal/mol
- CC(CNC(=O)C=O)SNS: ΔE -27.3 ± 0.8 kcal/mol
- C=C(CC(N)(O)C=O)SNS: ΔE -11.0 ± 0.8 kcal/mol
- C=C(COCC(=N)O)SNS: ΔE -2.1 ± 0.8 kcal/mol
- CC(C)(NC(O)=C=O)SNS: ΔE 8.6 ± 0.8 kcal/mol
- CC(C)(SNS)C(=O)C(=N)O: ΔE -23.3 ± 0.8 kcal/mol

Start: CN1C=C(F)B(O)B1O
- CN(B=O)/C=C(/F)BO: ΔE 6.6 ± 0.6 kcal/mol
- CN(/C=C/F)B(O)B=O: ΔE -5.1 ± 0.6 kcal/mol

Start: CC(=N)[C@H](C)C[C@@H](C)O
- C[C@@H]1C[C@@H](C)[C@@](C)(N)O1: ΔE -9.7 ± 0.6 kcal/mol
- C[C@@H]1C[C@@H](C)[C@](C)(N)O1: ΔE -10.1 ± 0.6 kcal/mol
- CC(=N)C(C)C.CC=O: ΔE 14.6 ± 0.6 kcal/mol
- CCCC(C)OC(C)=N: ΔE -4.8 ± 0.6 kcal/mol
- CC#N.CCCC(C)O: ΔE 7.1 ± 0.6 kcal/mol

Start: COC/C=C(\O)C(C)O
- C=CC(=O)C(C)O.CO: ΔE 7.1 ± 0.4 kcal/mol
- C=C[C@H](O)[C@@H](C)O.C=O: ΔE 17.3 ± 0.4 kcal/mol
- C=C[C@H](O)[C@H](C)O.C=O: ΔE 15.8 ± 0.4 kcal/mol
- C=C/C(O)=C/COC.O: ΔE 11.7 ± 0.4 kcal/mol
- COCC=C=C(C)O.O: ΔE 30.5 ± 0.4 kcal/mol
- C[C@H](O)[C@@]1(O)CCOC1: ΔE -14.6 ± 0.4 kcal/mol

Start: C1=CC2C=C2O1.N[C@]12C[C@H]1N2O
- N[C@]12C[C@H]1N2O[C@H]1C[C@@H]2C=C2O1: ΔE -21.5 ± 0.9 kcal/mol

Start: C=N/C(N)=C\C.CC(O)(Cl)CN
- C/N=C(\N)[C@H](C)NC[C@@](C)(O)Cl: ΔE -24.9 ± 0.8 kcal/mol